Lowest calculated barriers found (gas phase, electronic energies; reactants and products apart; closed-shell steps only)

reaction, reaction energy, barrier (kJ/mol)
N[C@@H]1C(=S)[C@@H]2CO[C@H]12>>[NH2+]=C1[C@H]2OC[C@H]2[C@H]1[S-],93 ± 2,136 ± 3
N[C@@H]1C(=S)[C@@H]2CO[C@H]12>>N[C@H](C=S)[C@@H]1C=CO1,15 ± 2,245 ± 2
N[C@@H]1C(=S)[C@@H]2CO[C@H]12>>C=O.NC1C=CC1=S,43 ± 2,251 ± 2
C=C1[C@H](C)CN[C@@H]1N>>C=C1C=NCC1C.N,26 ± 2,245 ± 2
C=C1[C@H](C)CN[C@@H]1N>>C=NC(N)C(=C)CC,60 ± 2,466 ± 2
C=NCON(C)C>>C=NC.C=NCO,-65 ± 2,247 ± 2
CS[C@@H]1C[C@@H]1[SiH3]>>CSC/C=C\[SiH3],-21 ± 2,260 ± 2
CS[C@@H]1C[C@@H]1[SiH3]>>C=C([SiH3])CSC,-25 ± 2,276 ± 9
CS[C@@H]1C[C@@H]1[SiH3]>>C[S+]1[CH-]CC[SiH2]1,73 ± 2,291 ± 2
CS[C@@H]1C[C@@H]1[SiH3]>>CS.[SiH3]C1C=C1,222 ± 2,368 ± 2
CSC1=CCOC1=C=CS>>CSC1=CCO/C1=C\C=S,-101 ± 3,161 ± 3
CSC1=CCOC1=C=CS>>CSC1=CCO/C1=C/C=S,-92 ± 3,168 ± 3
CSC1=CCOC1=C=CS>>C=C/C(=[S+]/C)C([O-])=C=CS,160 ± 3,202 ± 3
CSC1=CCOC1=C=CS>>CSC1=C(C2=CS2)OCC1,68 ± 3,226 ± 3
CSC1=CCOC1=C=CS>>CSc1ccoc1/C=C/S,-136 ± 3,275 ± 3
CCC#COC(CC)OC>>C/C=C/OC.CCC#CO,88 ± 2,211 ± 2
CCC#COC(CC)OC>>CC[C@@H]1[C]O[C@@H](OC)CC1,37 ± 2,299 ± 2
O=C1CC(=O)SCCO1>>C=CSC(=O)CC(=O)O,-6 ± 3,230 ± 3
O=C1CC(=O)SCCO1>>O=C1C=C(O)OCCS1,49 ± 3,248 ± 3
O=C1CC(=O)SCCO1>>O=C=CC(=O)SCCO,63 ± 3,257 ± 3
O=C1CC(=O)SCCO1>>O=C1C=C(O)SCCO1,46 ± 3,260 ± 3
O=C1CC(=O)SCCO1>>C=COC(=O)CC(O)=S,42 ± 3,275 ± 3
O=C1CC(=O)SCCO1>>O=C=CC(=O)OCCS,43 ± 3,280 ± 3
O=C1CC(=O)SCCO1>>O=CCSC(=O)CC=O,53 ± 3,303 ± 3
O=C1CC(=O)SCCO1>>O=CCC(=O)OCC=S,78 ± 3,307 ± 3
O=C1CC(=O)SCCO1>>CC1OC(=O)CC(=O)S1,-40 ± 3,375 ± 3
C=C1C2C(=O)N12.C=CO/C=C/C>>C=CO[C@@H]1[C@@H](C)CC2=CC(=O)N21,-276 ± 4,44 ± 4
C=C=CCSC.CCN1CC1=O>>CCN1CC1(O)CC#CCSC,-82 ± 4,140 ± 4
C=C=CCSC.CCN1CC1=O>>CCN1CC/C(=C\CSC)C1=O,-367 ± 4,154 ± 9
CC1=C2O[C@@H](F)[C@]2(C)O1>>CC(=O)C1=C(C)C(F)O1,-228 ± 3,81 ± 3
CC1=C2O[C@@H](F)[C@]2(C)O1>>CC(=C=O)O/C(C)=C/F,-156 ± 3,117 ± 3
C/C(O)=C1\CCSC1C>>C/C=C(\CCS)C(C)=O,18 ± 3,185 ± 3
C/C(O)=C1\CCSC1C>>C.CC(=O)C1=CSCC1,16 ± 3,246 ± 3
C/C(O)=C1\CCSC1C>>CC(=O)[C@@H]1CCS[C@@H]1C,-35 ± 3,265 ± 3
C/C(O)=C1\CCSC1C>>C/C=C(/CC=S)C(C)O,96 ± 3,286 ± 9
C/C(O)=C1\CCSC1C>>C=C/C(=C(\C)O)C(C)S,61 ± 3,324 ± 9
C/C(O)=C1\CCSC1C>>C=C=C1CCSC1C.O,125 ± 3,348 ± 3
C/C(O)=C1\CCSC1C>>C.CC1SCCC1=C=O,74 ± 3,381 ± 3
CC1(F)CCN1C=O>>C=C1CCN1C=O.F,80 ± 2,212 ± 2
CC1(F)CCN1C=O>>CC1=CCN1C=O.F,101 ± 2,227 ± 2
CC1(F)CCN1C=O>>C=C(F)CC/N=C/O,42 ± 2,227 ± 2
CC1(F)CCN1C=O>>C=C(F)CCNC=O,-9 ± 2,287 ± 2
CC1(F)CCN1C=O>>CC1(F)CCOC=N1,-23 ± 2,289 ± 2
CC1(F)CCN1C=O>>C=CC(C)(F)/N=C\O,28 ± 2,297 ± 2
CC1(F)CCN1C=O>>C=C(C)F.C=NC=O,135 ± 2,298 ± 2
CC1(F)CCN1C=O>>C/C(F)=C/C/N=C\O,55 ± 2,299 ± 2